Calculated start, saddle point and product (gas phase, electronic energies; ±1.1 kcal/mol)

C=[N+]([O-])[O-].O=C(Cc1ccncc1)OO → O=[N+]([O-])CC([O-])(Cc1ccncc1)OO (addition)

24
reactant, positions in Å
C 0.70 -0.49 0.97
C 0.65 -1.61 -0.07
O 0.98 -2.74 0.14
O 0.15 -1.10 -1.21
O -0.30 -2.14 -2.10
C 1.04 0.87 0.44
C 2.33 1.40 0.59
C 2.60 2.67 0.10
N 1.70 3.44 -0.50
C 0.47 2.93 -0.64
C 0.09 1.67 -0.19
H 1.40 -0.81 1.74
H -0.31 -0.47 1.38
H -1.30 -1.99 -1.93
H 3.11 0.82 1.07
H 3.59 3.09 0.21
H -0.26 3.56 -1.13
H -0.92 1.29 -0.32
C -2.53 -2.29 0.74
N -2.59 -1.30 -0.12
O -2.53 -0.08 0.25
O -2.71 -1.56 -1.40
H -2.57 -3.29 0.36
H -2.44 -2.03 1.78

24
transition state, 21.4 kcal/mol above the reactant
C 0.00 -0.02 0.79
C -0.43 -0.91 -0.36
O 0.33 -1.61 -1.02
O -1.54 -0.35 -0.94
O -1.74 -0.91 -2.25
C 0.89 1.09 0.31
C 2.22 1.19 0.73
C 3.00 2.24 0.28
N 2.58 3.19 -0.56
C 1.30 3.08 -0.97
C 0.44 2.07 -0.57
H 0.53 -0.64 1.51
H -0.89 0.38 1.27
H -1.03 -1.59 -2.24
H 2.63 0.45 1.41
H 4.03 2.33 0.60
H 0.96 3.85 -1.65
H -0.57 2.04 -0.95
C -1.42 -2.41 1.09
N -2.57 -2.77 0.43
O -3.64 -2.17 0.69
O -2.51 -3.63 -0.49
H -0.63 -3.14 1.01
H -1.62 -1.91 2.03

24
product, 5.6 kcal/mol relative to the reactant
C -0.02 -0.02 1.03
C -0.73 -0.91 -0.03
O -0.00 -1.31 -1.03
O -1.85 -0.00 -0.48
O -2.10 -0.35 -1.86
C 0.93 0.96 0.42
C 2.28 0.97 0.76
C 3.13 1.91 0.19
N 2.74 2.83 -0.70
C 1.44 2.79 -1.04
C 0.51 1.90 -0.52
H 0.53 -0.67 1.72
H -0.79 0.50 1.60
H -1.22 -0.81 -2.01
H 2.67 0.25 1.47
H 4.18 1.93 0.46
H 1.13 3.53 -1.77
H -0.51 1.90 -0.86
C -1.41 -2.06 0.78
N -2.39 -2.82 -0.02
O -3.58 -2.53 0.10
O -1.97 -3.71 -0.75
H -0.64 -2.77 1.08
H -1.97 -1.67 1.63

Bond lengths, start to saddle to product (Å; atoms in order): C2–C19 3.35, 2.32, 1.57